Calculated relative energies of isomers, kJ/mol (electronic energies, gas phase; best shapes found)

CN(C)/C(CCN)=N/CCO < C=C(N(C)C)N(CN)CCO < [CH-]=C(N(CN)CCO)[NH+](C)C
0, 52 ± 3, 331 ± 3

---

C=C(O)[C@H](C)[C@H](C)N(C)C < C=C([C@@H](C)O)[C@H](C)N(C)C < C[C@@H]([C@H]1C[C@@]1(C)O)N(C)C
0, 15 ± 3, 42 ± 3

---

C=CCC(C)C=O < C[C@H]1C[C@@H]2C[C@@H]2O1 < C1CO[C@H]2C[C@H]2C1 < C=CC[C@@H]1C[C@@H]1O
0, 28 ± 1, 38 ± 1, 81 ± 1

---

CC(=O)C=C=CN < CCC(=O)C#CN < CC(=O)CC#CN < C[C@@H]1O[C@H]1C#CN
0, 14 ± 2, 20 ± 2, 126 ± 2

---

O=C1C[C@@H]2CCO[C@]2(O)O1 ≈ O=C1CC(CCO)C(=O)O1 < O=C(O)[C@@H]1CC(=O)[C@H](O)C1 < O=C1OC(O)=CC1CCO
0, 0, 6 ± 2, 101 ± 2

---

OC1=CC(CF)CO1 < O=C=CC(CO)CF < OC(O)=C1CC1CF < OCC1C/C1=C(/O)F < OC#CCC(F)CO < OC#CC(CO)CF
0, 37 ± 2, 107 ± 2, 127 ± 2, 155 ± 2, 163 ± 2

---

C/N=C(\CP)C(NC)OC < C/N=C/C(CP)(NC)OC < C/N=[C-]/C(CP)([NH2+]C)OC
0, 5 ± 3, 279 ± 3

---

CC1(CC=N)CCS1 < CC1(/C=C/N)CCS1 < C=C(CC=N)CCS
0, 5 ± 2, 25 ± 2

---

C/C(=C\F)C(=O)CO < C[C@@H]1[C@@H](F)O[C@]12CO2 < CC1=C(CO)OC1F
0, 103 ± 2, 106 ± 2

---

CC1=CC(O)=CC1=N < C=C1C=C(O)CC1=N < C=C(O)/C=C(/C)C#N < C=C(C#N)/C=C(\C)O < C=C(C=C=O)C(C)=N
0, 2 ± 2, 9 ± 2, 13 ± 2, 63 ± 2